Hydrogen shift, calculated (electronic energies, gas phase; closed-shell steps only; from a machine-learned potential, ±3 kJ/mol)

reaction energy, barrier in kJ/mol
N[Si@@]12NCC[C@@H]1CCCS2>>N[Si@@]12[NH2+]C[CH-][C@@H]1CCCS2  298  334
Nc1ccc(CSCCl)cc1>>N=C1C=CC(CSCCl)=CC1  112  337
CN[C@@H]1CC[C@H](C)N1>>CN[C@@H]1C[CH-][C@H](C)[NH2+]1  281  338
CCSCc1ccc(N)cc1>>CCSCC1=CCC(=N)C=C1  111  344
CC1=C(Cl)C(C)CO1>>CC1=C(Cl)[C-](C)C[OH+]1  320  358
COC(OC)C1(C)CCO1>>COC(OC)C1(C)[CH-]C[OH+]1  388  399